Calculated reaction energies (gas phase, electronic energies; products apart; from a machine-learned potential)

C=C1CCCC(C(=S)Cl)C1

| product | reaction energy (eV) | kind |
|---|---|---|
| C=C1CCCC(=C=S)C1.Cl | +0.95 ± 0.03 | loss of hydrogen chloride |
| Cl[C@@H]1SCC2=CCC[C@@H]1C2 | +0.14 ± 0.03 |  |
| C=C1CCC/C=C(\Cl)SC1 | +0.99 ± 0.03 | [3,3] sigmatropic shift |
| S[C@@]1(Cl)C=C2CCC[C@H]1C2 | +1.07 ± 0.03 |  |
| C=C(C)CC/C=C/C(=S)Cl | +0.76 ± 0.03 |  |

---

C/C=C1\CCOOO1

| product | reaction energy (eV) | kind |
|---|---|---|
| CC1OOCCC1=O | -2.78 ± 0.01 | [1,3] shift of a group |

---

C=COC(Br)SN

| product | reaction energy (eV) | kind |
|---|---|---|
| C=COC(N)SBr | -0.41 ± 0.02 |  |
| NS[C@@H]1O[C@@H]1CBr | +0.10 ± 0.02 |  |
| NS[C@@H]1C[C@@H](Br)O1 | -0.17 ± 0.02 |  |
| C=CBr.NSC=O | +0.02 ± 0.02 |  |
| C[C@@H]1NS[C@@H](Br)O1 | -0.91 ± 0.02 |  |
| C[C@@H]1NS[C@H](Br)O1 | -0.90 ± 0.02 |  |

---

C/C(C=N)=C1/[C@@H](F)[C@]1(C)O

| product | reaction energy (eV) | kind |
|---|---|---|
| CC(=O)C(F)/C=C(/C)C=N | -1.32 ± 0.03 |  |